Easiest reactions found, calculated (electronic energies, gas phase; products apart; closed-shell steps only)

Start: CC(=S)C(=C=O)CN
1. C=N.CC(S)=C=C=O; barrier 45 ± 1 kcal/mol   ΔE +43 ± 1 kcal/mol
2. CC(=S)/C(C=O)=C\N; barrier 47 ± 1 kcal/mol   ΔE -12 ± 1 kcal/mol  ([1,3] hydrogen shift)
3. NC/C(C=O)=C1/CS1; barrier 48 ± 1 kcal/mol   ΔE +14 ± 1 kcal/mol
4. C=C(S)C(=C=O)CN; barrier 59 ± 1 kcal/mol   ΔE +11 ± 1 kcal/mol  ([1,3] hydrogen shift)
5. C=N.CC(=S)C=C=O; barrier 64 ± 1 kcal/mol   ΔE +25 ± 1 kcal/mol
6. CC(=S)C1CNC1=O; barrier 65 ± 1 kcal/mol   ΔE -8 ± 1 kcal/mol
7. NCC1=C(S)CC1=O; barrier 72 ± 1 kcal/mol   ΔE +5 ± 1 kcal/mol
Start: CC1(F)NNCCO1
1. C=C1NNCCO1.F; barrier 43 ± 1 kcal/mol   ΔE +27 ± 1 kcal/mol  (loss of hydrogen fluoride)
2. C/C(F)=N/NCCO; barrier 68 ± 1 kcal/mol   ΔE +8 ± 1 kcal/mol
3. CC1(F)N[NH2+]C[CH-]O1; barrier 80 ± 1 kcal/mol   ΔE +77 ± 1 kcal/mol  (hydrogen shift)
4. CC(=O)NNCCF; barrier 80 ± 1 kcal/mol   ΔE -4 ± 1 kcal/mol
5. C=NNC(C)(F)[OH+][CH2-]; barrier 109 ± 1 kcal/mol   ΔE +98 ± 1 kcal/mol
Start: C#CCOC(=C=C)N=O
1. C=C=CC(=C)C(=O)N=O; barrier 22 ± 1 kcal/mol   ΔE -38 ± 2 kcal/mol  ([3,3] sigmatropic shift)